Lowest calculated barriers found (gas phase, no zero-point energy; products apart; from a machine-learned potential, ±0.6 kcal/mol)

COC(CC=O)C[Si](C)(C)C

| product | barrier (kcal/mol) | reaction energy (kcal/mol) | kind |
|---|---|---|---|
| C=CCC=O.CO[Si](C)(C)C | 45 | -6 |  |
| CO.C[Si](C)(C)C/C=C\C=O | 59 | +13 | loss of methanol |
| COC(/C=C\O)C[Si](C)(C)C | 73 | +4 | [1,3] hydrogen shift |
| C[Si](C)(C)C[C@H]1C[C@H](O)CO1 | 82 | -9 |  |
| C=C(C[Si](C)(C)C)OC.[CH]O | 93 | +81 |  |

---

CC1=COC1(C)F

| product | barrier (kcal/mol) | reaction energy (kcal/mol) | kind |
|---|---|---|---|
| C/C(F)=C(/C)C=O | 26 | -22 | ring opening |
| C/C(F)=C(\C)C=O | 34 | -21 | ring opening |
| C#CC.CC(=O)F | 64 | +1 | retro-[2+2] cycloaddition |
| C=C1OC=C1C.F | 66 | +21 | loss of hydrogen fluoride |
| CC1=C(C)C(F)O1 | 70 | -1 | [1,3] shift of a group |